O/C=C/CO with 6 partners: lowest computed barriers found (gas phase, electronic energies; relative to separate molecules; ±2 kJ/mol)

- dimethylborane → CB(C)C(CO)CO (barrier 12 kJ/mol, reaction energy -117 kJ/mol)
- nitrone → CN1C[C@H](CO)[C@@H](O)O1 (barrier 55 kJ/mol, reaction energy -150 kJ/mol)
- 1,3-butadiene → OC[C@H]1CC=CC[C@@H]1O (barrier 105 kJ/mol, reaction energy -178 kJ/mol)
- 1-methoxybutadiene → C=CC[C@H](OC)[C@@H](C=O)CO (barrier 138 kJ/mol, reaction energy -103 kJ/mol)
- hydrogen sulfide → OCCC(O)S (barrier 155 kJ/mol, reaction energy -84 kJ/mol)
- hydrogen cyanide → C=NC(C=O)CO (barrier 171 kJ/mol, reaction energy -38 kJ/mol)